[1,5] hydrogen shift, calculated (electronic energies, gas phase; closed-shell steps only)

(reaction energy, barrier; kcal/mol)
C=C(/N=C\O)OCO | C/C(=N\C=O)OCO | -15.1 ± 0.6 | 17.3 ± 0.6
C=CC(=O)/C(O)=C\CC | C=C/C(O)=C(O)/C=C\C | +9.7 ± 0.4 | 38.6 ± 0.4
CCON1CC(C(=O)F)=C1C | C=C1/C(=C(\O)F)CN1OCC | +26.5 ± 0.8 | 45.2 ± 0.8
BC(=O)/C(F)=C1\CN1C | B/C(O)=C(\F)C1=CN1C | +28.6 ± 0.7 | 51.4 ± 0.6
CSC(S)/C(C)=C(\C)C#CF | CS/C(S)=C(/C)C(C)=C=CF | -14.5 ± 0.8 | 68.7 ± 0.8
CN1CC=C1C(N)=O | CN1C=C/C1=C(\N)O | +26.1 ± 0.6 | 72.2 ± 0.6